Calculated reactions and barriers (gas phase, no zero-point energy; reactants and products apart; machine-learned potential)

reactant: COC(=O)/[CH:2]=[CH:1]/O.[N+](=[CH2:3])=[N-:4]
product: COC(=O)[C@H:2]1[C@H:1](O)[CH2:3]N=[N:4]1
bonds: formed C1–C3, C2–N4
barrier: 0.58 ± 0.03 eV
reaction energy: -1.23 ± 0.03 eV

reactant: CO[C:1](/C=C/O)=[O:2].[N+](=[CH2:3])=[N-:4]
product: CO[C:1]1(/C=C/O)[O:2][CH2:3]N=[N:4]1
bonds: formed C1–N4, O2–C3
barrier: 1.50 ± 0.03 eV
reaction energy: -0.15 ± 0.03 eV

reactant: C[C@]1(O)C[C@H:1]2[O:2][C@:3]1(C)[S:4]2
product: CC(O)(C[CH:1]=[S:4])[C:3](C)=[O:2]
bonds: broken C1–O2, C3–S4
barrier: 1.10 ± 0.03 eV
reaction energy: -0.45 ± 0.03 eV

reactant: C[C@]1(O)C[C@H:1]2[O:2][C@:3]1(C)[S:4]2
product: CC(O)(C[CH:1]=[O:2])[C:3](C)=[S:4]
bonds: broken C1–S4, O2–C3
barrier: 1.19 ± 0.03 eV
reaction energy: -0.41 ± 0.03 eV

reactant: CC([C:1]#C[OH:2])[N:3]=[O:4]
product: CC1[C:1](=C=[O:2])[N:3]1[OH:4]
bonds: broken O2–H5; formed C1–N3, O4–H5
barrier: 1.58 ± 0.02 eV
reaction energy: -0.40 ± 0.02 eV

reactant: O=[N:3][CH:2](C#CO)[CH3:1]
product: O=[NH:3].OC#C[CH:2]=[CH2:1]
bonds: broken C1–H4, C2–N3; formed N3–H4
barrier: 2.10 ± 0.02 eV
reaction energy: 1.15 ± 0.02 eV

reactant: CC([C:1]#CO)[N:2]=[O:3]
product: C[C@H]1[C@:1]2([C]O)[N:2]1[O:3]2
bonds: formed C1–N2, C1–O3
barrier: 2.47 ± 0.03 eV
reaction energy: 1.64 ± 0.02 eV

reactant: CC(N=O)[C:1]#C[OH:2]
product: CC(N=O)[CH:1]=C=[O:2]
bonds: broken O2–H3; formed C1–H3
barrier: 2.67 ± 0.02 eV
reaction energy: -1.39 ± 0.02 eV

reactant: C[CH:1](C#CO)N=[O:2]
product: C/[C:1](C#CO)=N\[OH:2]
bonds: broken C1–H3; formed O2–H3
barrier: 2.70 ± 0.02 eV
reaction energy: -0.83 ± 0.02 eV

reactant: C/C(N=[C:1]=N)=C(\C)[O:2][CH2:3]CO
product: CC(/C(C)=N\[C:1](=N)[CH2:3]CO)=[O:2]
bonds: broken O2–C3; formed C1–C3
barrier: 2.22 ± 0.09 eV
reaction energy: -0.82 ± 0.03 eV

reactant: C/[C:1](N=C=N)=[C:2](\C)OCC[OH:3]
product: C[CH:1](N=C=N)[C:2]1(C)OCC[O:3]1
bonds: broken O3–H4; formed C1–H4, C2–O3
barrier: 2.46 ± 0.03 eV
reaction energy: -0.59 ± 0.03 eV

reactant: C/C(OCCO)=[C:2](/N=C=[NH:3])[CH3:1]
product: CC(OCCO)=[C:2]=NC#[N:3].[CH4:1]
bonds: broken C1–C2, N3–H4; formed C1–H4
barrier: 4.49 ± 0.04 eV
reaction energy: 1.45 ± 0.03 eV